Loss of hydrogen sulfide, calculated reaction energy and barrier (electronic energies, gas phase; products apart; closed-shell steps only; machine-learned potential)

(reaction energy, barrier; kcal/mol)
C=C[C@](C)(O)N[C@H](C)S | C=CC(C)(O)/N=C\C.S | 20 ± 1 | 46 ± 1
C/C(O)=C/C(S)=C/S | CC(=O)C=C=CS.S | 28 ± 1 | 46 ± 1
CSC1=C(C)CCC1S | CSC1=C(C)CC=C1.S | 19 ± 1 | 59 ± 2
CCC1(S)COP(O)C1 | CCC1=CP(O)OC1.S | 18 ± 1 | 64 ± 1
C/C=N/C(C)C(C)(C)S | C=C(C)C(C)/N=C/C.S | 22 ± 1 | 65 ± 1
C[C@]1(S)CN[C@@H]1Cl | C=C1CNC1Cl.S | 26 ± 1 | 75 ± 2